Calculated reactions (electronic energies, gas phase; relative to separate molecules; closed-shell steps only)

Start: C#CC(=C)C#C.C=C(N)N
  C#CC1(C#C)CCC1(N)N   barrier 13.4 ± 0.7 kcal/mol
  C#CC(=C)C(=C)CC(=N)N   barrier 23.5 ± 0.7 kcal/mol
  C#CC(=C)/C=C/CC(=N)N   barrier 27.5 ± 0.7 kcal/mol
  C#CC(C)=C=CNC(=C)N   barrier 43.0 ± 0.7 kcal/mol

Start: CC(S)=C=CC1=CNC1
  C=C(C=N)C=C=C(C)S   barrier 30.4 ± 0.6 kcal/mol
  CC1=C(C=C2CNC2)S1   barrier 33.4 ± 0.7 kcal/mol
  CC#C/C=C1/CNC1S   barrier 41.4 ± 0.7 kcal/mol
  CC(=S)/C=C/C1=CNC1   barrier 43.6 ± 0.6 kcal/mol
  C[C@@H](S)C1=C[C@@]12C=NC2   barrier 70.5 ± 0.6 kcal/mol

Start: [OH+]=C/C=C/F
  FC1C=C[OH+]1   barrier 42.3 ± 0.3 kcal/mol

Start: C=CCPNC(C)=O
  C=CCP/N=C(\C)O   barrier 45.7 ± 0.6 kcal/mol
  CC(=O)NP1CCC1   barrier 56.3 ± 0.6 kcal/mol
  CC1=NPCCCO1   barrier 64.6 ± 0.6 kcal/mol
  C.C=CCPN=C=O   barrier 86.1 ± 0.6 kcal/mol

Start: c1coc(CPC2CO2)c1
  OC/C=P/Cc1ccco1   barrier 47.9 ± 0.7 kcal/mol
  OC/C=P\Cc1ccco1   barrier 54.5 ± 0.7 kcal/mol
  O=CCPCc1ccco1   barrier 56.6 ± 2.1 kcal/mol
  C1=C[C@@]2(CP[C@@]23CO3)OC1   barrier 69.0 ± 0.7 kcal/mol
  O/C=C\C=C=CPC1CO1   barrier 83.3 ± 0.7 kcal/mol
  C1=C[C@H]2CP[C@@H]3O[C@@H]3[C@H]1O2   barrier 86.6 ± 0.7 kcal/mol

Start: C=C1CCC(OC)N1CC
  C=C1CC=CN1CC.CO   barrier 59.4 ± 0.7 kcal/mol
  C=C.COC1CCC(C)=N1   barrier 61.2 ± 0.7 kcal/mol
  C=C1CCCN1CC.C=O   barrier 64.9 ± 0.7 kcal/mol
  C=C.C=C1CCC(OC)N1   barrier 81.0 ± 0.7 kcal/mol
  C=C1[CH-]CC(OC)[NH+]1CC   barrier 83.8 ± 0.7 kcal/mol
  C=C1CCC=N1.CCOC   barrier 85.3 ± 0.7 kcal/mol

Start: CSOC(C)C(C)=C=CCN
  C#C[C@@H](C)[C@H](C)OSC.C=N   barrier 54.1 ± 0.8 kcal/mol
  C=S.CC(=C=CCN)C(C)O   barrier 55.7 ± 0.8 kcal/mol
  C=COSC.CC#CCCN   barrier 62.8 ± 0.8 kcal/mol

Start: CCC/C(=C/N)C(C)CN
  C=C(C)/C(=C\N)CCC.N   barrier 70.9 ± 0.7 kcal/mol
  C.CCC/C(C=N)=C/CN   barrier 77.7 ± 0.7 kcal/mol
  CCC[C@@]1(CN)[C@H](C)[C@H]1N   barrier 81.3 ± 2.1 kcal/mol
  C=N.CCC/C(=C/N)CC   barrier 103.5 ± 0.7 kcal/mol

Start: ClCCPCl
  C=C.ClPCl   barrier 47.3 ± 0.4 kcal/mol
  C=CCl.PCl   barrier 58.8 ± 0.4 kcal/mol
  Cl.ClP1CC1   barrier 61.7 ± 0.4 kcal/mol
  C=CPCl.Cl   barrier 62.2 ± 0.4 kcal/mol
  Cl.P=CCCl   barrier 64.3 ± 0.3 kcal/mol
  CC(Cl)PCl   barrier 71.6 ± 0.3 kcal/mol
  ClCPCCl   barrier 85.3 ± 0.4 kcal/mol
  C=PCl.CCl   barrier 86.4 ± 0.4 kcal/mol

Start: CC(C)(C)/C=C\C=[OH+]
  C[C+](C)C(C)/C=C\O   barrier 14.5 ± 0.3 kcal/mol

Start: CC[C@@H]1O[C@@H](O)[C@H]1OC
  CC[C@H](O)[C@@H](C=O)OC   barrier 43.9 ± 0.4 kcal/mol
  CCC=O.CO/C=C\O   barrier 60.4 ± 0.4 kcal/mol
  CCC(=O)C(C=O)OC.[H][H]   barrier 70.0 ± 0.4 kcal/mol
  CCC(O)/C(=C/O)OC   barrier 91.7 ± 0.4 kcal/mol

Start: OC1=C=NCN2C=C12
  C=NC=C=C(O)C#N   barrier 4.0 ± 2.1 kcal/mol